Addition: 12 computed examples (gas phase, no zero-point energy; relative to separate molecules; closed-shell steps only)

barrier, reaction energy in kJ/mol
- NC1=COCC1.O=C=C=CCS → N=C1CCOC1C(O)=C=CCS: 87 ± 4, -98 ± 4
- N=C/C(Cl)=C\N.O=C(S)C1CN1 → N=C[C@](Cl)(CN)OC(=S)[C@@H]1CN1: 205 ± 4, 11 ± 4
- CSC(N)P.S=NC1CSC1 → CSC(P)NSNC1CSC1: 108 ± 9, -138 ± 9
- C1=NNO1.C=NNCC=O → O=CC/N=N\CN1CON1: 212 ± 3, 34 ± 3
- C=C/C(C)=C/Cl.N=C(N)CCS → C/C(=C\Cl)C(C)NC(=N)CCS: 170 ± 4, -67 ± 4
- CC1C=CCC1.NCC(F)F → C[C@H]1CC[C@@H](C(F)(F)CN)C1: 367 ± 3, -119 ± 3
- C=CC(=C)Br.N=C(N)CF → C=C=C(Br)CNC(N)CF: 198 ± 3, 50 ± 3
- CC(S)/C=N/O.N=C1CC1(N)O → C[C@H](S)[C@@H](N=O)[C@]1(N)C[C@]1(N)O: 123 ± 4, -90 ± 4
- CC1=C(N)C1O.N=NC1CC1=O → C[C@]1(N(N)[C@@H]2CC2=O)C(=N)[C@@H]1O: 160 ± 4, -69 ± 4
- C#CC(C)(F)F.CC/C=N/C → C#CC(F)(F)CC(CC)NC: 358 ± 3, -53 ± 3
- ClN1N=C2CN21.O=C1CCC1=S → [O-]C1=C(SC23CN2[N+](Cl)=N3)CC1: -15 ± 4, -68 ± 9
- CC1=C(C#N)N1.O=C1CN=C1P → CC1=C(C(=N)PC2=NCC2=O)N1: 191 ± 4, -51 ± 4